Ring closure (ring of 6), calculated (gas phase, no zero-point energy; closed-shell steps only; from a machine-learned potential)

barrier, reaction energy in kcal/mol
C=C=C=C(C#CC)CC | CCC1=C=C(C)CC#C1 | 56.4 ± 0.4 | 46.9 ± 0.4
C=C([O-])Oc1ccccc1 | O=C1CC2C=C[CH-]C(=C2)O1 | 76.0 ± 0.5 | 67.2 ± 0.5
C=CC(=S)C(C)(C)C(=C)O | CC1(C)C(=[OH+])CCC=C1[S-] | 37.1 ± 0.8 | 16.0 ± 0.7
C=C/N=N\C(CCS)N=S | [S-]N1CC=[N+]=NC1CCS | 14.7 ± 2.1 | -15.1 ± 2.1